Loss of carbon monoxide: 6 computed examples (electronic energies, gas phase; products apart, ions in contact; closed-shell steps only; ±0.6 kcal/mol)

(reaction energy; kcal/mol)
C=C(F)B(CC)C(=O)F → C=C(F)B(F)CC.[C-]#[O+]: -28.8
COCC(C=O)/C=[O+]/C(C)=O → COC/C=C\OC(C)=[OH+].[C-]#[O+]: -4.2
CCC(F)(COC)OC=O → CCC(O)(F)COC.[C-]#[O+]: 2.8
CC1CN1C(=O)C=O → CC1CN1[C]O.[C-]#[O+]: 45.3
O=C=C1NC=CCCO1 → C1=CN=COCC1.[C-]#[O+]: -21.7
CSC(=O)C[NH2+]C(C)=O → CSC[NH2+]C(C)=O.[C-]#[O+]: 14.7